Isomers, calculated energies in kcal/mol (gas phase, electronic energies; best shapes found; ±0.5 kcal/mol)

isomer,energy
C=C(NC)C(=O)F,0.0
C/N=C(/C)C(=O)F,3.4
C=N/C(C)=C(\O)F,17.0
C=N/C(C)=C(/O)F,26.6
C=N[C@]1(C)O[C@H]1F,31.4